Computed activation energies (gas phase, no zero-point energy; relative to separate molecules; closed-shell steps only)

reaction, barrier (kcal/mol)
N/C(Br)=C1/C(O)COC1(F)F>>Br.N=C=C1C(O)COC1(F)F,39.0 ± 0.8
N/C(Br)=C1/C(O)COC1(F)F>>N/C(Br)=C\C(F)(F)OCC=O,68.5 ± 0.8
N/C(Br)=C1/C(O)COC1(F)F>>COC(F)(F)/C(C=O)=C(\N)Br,97.2 ± 0.8
[OH+]=C1CCC1>>CCC=C=[OH+],64.1 ± 0.2
[OH+]=C1CCC1>>CCCC#[O+],69.7 ± 0.2
C=NN(C)CF.CS[C@H]1C[C@@H]1N>>CS[C@H]1C[C@@H]1NCNN(C)CF,48.0 ± 0.8
CCS/C(Cl)=C(\C)N>>C=C.CC(N)C(=S)Cl,51.4 ± 0.6
CCS/C(Cl)=C(\C)N>>C.CCSC(Cl)=C=N,109.4 ± 2.1
FC#CN1N=CS1.NS[C@H]1C[C@@H]1N>>NS[C@H]1C[C@@H]1[NH2+]/C(=[C-]/F)N1N=CS1,27.1 ± 0.9
CC1=C[C@H]2OC[C@@]2(C)C(=O)O1>>C=O.Cc1ccc(C)c(=O)o1,45.7 ± 0.4
CC1=C[C@H]2OC[C@@]2(C)C(=O)O1>>CC(=O)/C=C\OCC(C)=C=O,51.0 ± 0.5
C=CON(C=N)CS>>CC=O.N=C/N=C/S,31.8 ± 0.6
C=CON(C=N)CS>>O=CCN/C=N\CS,34.5 ± 0.6
C=CON(C=N)CS>>C=CO/N=C\N.C=S,35.3 ± 0.6
C=CON(C=N)CS>>N=CN(CS)CC=O,35.9 ± 2.1
C=CON(C=N)CS>>CC=O.N=C=NCS,39.6 ± 0.6
C=CON(C=N)CS>>CC1ON(C=N)CS1,51.0 ± 0.6
C=C/C(N)=C(\N=S)N(C)C=S>>CN(C=S)C1=NSCC=C1N,15.2 ± 2.1